Isomers by computed energy, eV (gas phase, electronic energies; best shapes found; machine-learned potential)

isomer,energy
NNC1=NCC(=S)O1,0.00
N/N=C1\NCC(=S)O1,0.15 ± 0.02
NN=C=NCC(=O)S,0.85 ± 0.03
N/N=C1/OC2(S)CN12,2.28 ± 0.02

isomer,energy
C=C(C)N=C=NS,0.00
CC1=N/C(=N/S)C1,0.07 ± 0.02
CC(C)=NC1=NS1,0.30 ± 0.02
C=C(C)NC#[N+][S-],0.39 ± 0.02
C=C(C)/N=C/N=S,0.76 ± 0.09
CC1(C)N=C1N=S,1.60 ± 0.09

isomer,energy
C=[N+]([BH2-]F)CC(F)F,0.00
BN(C)CC(F)(F)F,0.10 ± 0.02
[BH3-][N+](=C)CC(F)(F)F,1.56 ± 0.02
[BH3-][N+](=C)C(F)(F)CF,2.06 ± 0.02
[BH3-][N+]1(CF)CC1(F)F,3.00 ± 0.03

isomer,energy
CC1=C(C)C(Cl)=NCC1,0.00
C[C@]12CN=C(Cl)[C@@]1(C)C2,0.39 ± 0.03
C=N/C(Cl)=C(/C)C(=C)C,1.14 ± 0.03
C=NC1(Cl)CC(C)=C1C,1.18 ± 0.03

isomer,energy
NCC1=NO[C@H](N)[C@H]1S,0.00
N=CC(S)/C(CN)=N\O,0.60 ± 0.03
NC[C@]1(NO)N=C[C@H]1S,1.36 ± 0.03

isomer,energy
C=C(/C=C\C=N)CC,0.00
CCC1=CC(C=N)C1,0.36 ± 0.02
CC=C=CC(C)C=N,0.58 ± 0.03
CCC1=C[C@H]2CN[C@@H]12,1.07 ± 0.02
CCC1=C[C@H]2[C@@H](N)[C@@H]12,1.33 ± 0.02